Addition, calculated barrier and reaction energy (gas phase, no zero-point energy; relative to separate molecules; closed-shell steps only)

(barrier, reaction energy; kcal/mol)
C=CCCS.C=P>>C=PCCCCS  26.9 ± 0.5  -26.4 ± 0.5
C=COC.CC(=O)CCS>>CO/C=C/C(C)(O)CCS  67.1 ± 0.7  -8.8 ± 0.7
C=COC.CS>>COCCSC  55.0 ± 2.0  -18.6 ± 0.4
C=C(C)CS.NO>>CC(CS)CNO  56.5 ± 0.5  -17.6 ± 0.5
C=CC(=C)OC.FCCS>>C/C=C(\CSCCF)OC  34.9 ± 0.7  -19.3 ± 0.7
BO.SCc1ccccc1>>OBC1(CS)C=CC=CC1  39.4 ± 0.8  1.8 ± 0.7
C#[N+][O-].SCS>>C=NOSCS  27.9 ± 2.0  -14.4 ± 0.4
C1=CCC=C1.COCCS>>SCCOCC1C=CCC1  58.6 ± 0.7  -20.8 ± 0.7
O=CO.SCS>>OC(O)SCS  41.1 ± 0.4  0.8 ± 0.4
C=CC(=C)OC.SCS>>C=CC(C)(OC)SCS  35.2 ± 2.1  -16.1 ± 0.6
C=C(C)CN=[N+]=[N-].NO>>CC(C)(CN=[N+]=[N-])ON  47.8 ± 0.6  -21.6 ± 0.6
C=C/C=C/OC.SCS>>C=CC(COC)SCS  51.0 ± 2.1  -14.5 ± 0.6
C#CCCS.c1c[nH]cn1>>C=C(CCS)C1C=NC=N1  49.9 ± 0.7  -19.2 ± 0.7
C#N.SCS>>N=CC(S)S  88.5 ± 0.4  -8.9 ± 0.3
F[C@@H]1O[C@@]1(F)Br.N=C(N)C=C=O>>NC(N)=CC(=O)[C@@]1(F)O[C@@]1(F)Br  27.9 ± 0.8  -33.3 ± 0.8